[R]CCBr with cyanomethanide (hydrogen transfer between molecules): computed barriers against R (electronic energies, gas phase; relative to the pair in contact; products in contact; lowest routes found; from a machine-learned potential, ±0.02 eV)

R = silyl: [CH2-]C#N.[SiH3]CCBr → CC#N.[SiH3]C[CH-]Br

barrier, reaction energy (eV)
aminomethyl: 0.81, 0.58
methoxycarbonyl: 0.81, 0.54
formyl: 0.83, 0.56
isopropyl: 0.83, 0.68
H: 0.85, 0.70
cyclobutyl: 0.86, 0.61
silyl: 0.86, 0.66